Computed reactions, easiest found (gas phase, no zero-point energy; relative to separate molecules; ±0.8 kcal/mol)

# C=P(C)(C)C.COC(=O)C#N

| product | barrier (kcal/mol) | reaction energy (kcal/mol) | kind |
|---|---|---|---|
| COC(=O)C1=NP(C)(C)(C)C1 | 4.5 | -16.9 | [2+2] cycloaddition |